Loss of carbon dioxide, calculated barrier and reaction energy (electronic energies, gas phase; products apart, ions in contact; closed-shell steps only; machine-learned potential)

barrier, reaction energy in kcal/mol
O=C(O)PCS>>O=C=O.PCS  48.5 ± 0.4  -4.5 ± 0.4
C=CCCPC(=O)O>>C=CCCP.O=C=O  48.3 ± 0.6  -5.3 ± 0.6
O=C(O)CCP>>CCP.O=C=O  77.5 ± 0.4  -4.8 ± 0.4
O=C(O)C1=NC(CCl)SC1>>ClCC1N=CCS1.O=C=O  74.7 ± 0.7  -6.2 ± 0.7
CC(C)=CC#CC(=O)O>>C#CC=C(C)C.O=C=O  61.3 ± 0.4  -6.2 ± 0.4
N#CCPCC(=O)O>>CPCC#N.O=C=O  76.8 ± 0.6  -5.6 ± 0.6
C[C@]1(OC=O)N=CS[C@H]1O>>CC1=NCSC1O.O=C=O  45.0 ± 0.7  -15.3 ± 0.7
CPC(=O)O>>CP.O=C=O  48.9 ± 0.4  -5.0 ± 0.3
O=C(O)C/C=C/C=[OH+]>>C=CCC=[OH+].O=C=O  40.0 ± 0.3  +5.0 ± 0.4
CS(=O)(=O)CPCC(=O)O>>CPCS(C)(=O)=O.O=C=O  75.9 ± 0.7  -4.7 ± 0.7
O=C(O)CCPS>>CCPS.O=C=O  77.5 ± 0.5  -4.3 ± 0.5
CSPCC(=O)O>>CPSC.O=C=O  75.8 ± 0.5  -5.6 ± 0.5